Calculated reactions, lowest barriers found (gas phase, electronic energies; products apart; closed-shell steps only)

product, barrier, reaction energy (kcal/mol)

COCOC1=[NH+]C(=O)C(C(F)(F)F)=C1
C=[O+]COC1=[NH+]C([O-])=C(C(F)(F)F)C1	70 ± 2	+59 ± 2  ([1,6] hydrogen shift)

C=C(O)SNCCC
CC(O)=S.CCC=N	38 ± 1	-6 ± 1
CCCNSC(C)=O	55 ± 1	-18 ± 1  ([1,3] hydrogen shift)
CCCN1SC1(C)O	72 ± 1	+1 ± 1
C=C(O)SN.C=CC	85 ± 1	+22 ± 1  (loss of propene)

N[C@@H]1C(=S)[C@@H](O)NCN1O
NCN(O)C(N)C(=S)C=O	39 ± 1	+9 ± 1
N[C@H]1N(O)CN2[C@H](O)[C@@]12S	49 ± 1	+18 ± 1
NC1=NCNC(O)C1=S.O	54 ± 1	-36 ± 1  (loss of water)
N[C@H]1N=CN[C@H](O)C1=S.O	62 ± 1	-33 ± 1  (loss of water)

N#CP1C2=CC21
N#CP=C1C=C1	34 ± 1	-21 ± 1  (ring opening)
N#CC1=CC=P1	45 ± 2	-25 ± 2
N#C[C@@H]1C2=P[C@H]21	55 ± 1	+3 ± 1  ([1,3] shift of a group)

C[C@H](C#C[C@@H](C)O)NN
CC(=N)C#CC(C)O.N	68 ± 1	-15 ± 1  (loss of ammonia)
C=CC#CC(C)NN.O	72 ± 1	+12 ± 1  (loss of water)
CC=C=C=C(C)NN.O	73 ± 1	+12 ± 1  (loss of water)
C[C@@H](O)/C=C1/NN[C@@H]1C	73 ± 1	-9 ± 1
C[C@H](/C=C1/O[C@@H]1C)NN	80 ± 1	+4 ± 1
C#CC(C)NN.CC=O	82 ± 1	+15 ± 1  (loss of acetaldehyde)
C.CC(C#CC=O)NN	95 ± 1	+13 ± 1  (loss of methane)

C=C=C([SiH3])C1=NOO1
C=C=C([SiH3])C(=O)N=O	16 ± 2	-47 ± 2  (ring opening)

NCOC=C=C=NN
C=N.NN=C=CC=O	33 ± 1	-1 ± 1
C=N.NN=C=C=CO	45 ± 1	+20 ± 1
NCN(N)C#CC=O	47 ± 1	-6 ± 1  ([1,5] shift of a group)
N=NC=C=COCN	70 ± 1	+3 ± 1  ([1,3] hydrogen shift)

C=CC(C)N(C)SC=C=CC
C/C=C/C=S.C=CC(C)N=C	36 ± 1	-9 ± 1

OCOC/C=C/Cl
C=CCCl.O=CO	47 ± 1	-11 ± 1  (loss of formic acid)
C=O.OC/C=C/Cl	50 ± 1	+18 ± 1  (loss of formaldehyde)
ClCC1COCO1	60 ± 1	-10 ± 1
ClC1CCOCO1	70 ± 1	-16 ± 1

C=C1C=CC(=[NH+]C(C)=O)C=C1
CC(=O)/[NH+]=C1/C=C=C(C)C=C1	83 ± 1	+55 ± 1  ([1,3] hydrogen shift)
CC(=O)/N=C1\C=CC(C)=C[CH+]1	107 ± 1	+36 ± 1  ([1,6] hydrogen shift)

CC(CN)OCC=N
C=CN.CC(=O)CN	50 ± 1	-1 ± 1
C/C=C\N.N=CCO	71 ± 1	+9 ± 1
C[C@@]1(CN)OC[C@@H]1N	91 ± 1	0 ± 1

CO[C@@H]1CCC[C@@]1(Cl)C(C)=O
COC1CCC=C1C(C)=O.Cl	64 ± 1	+14 ± 1  (loss of hydrogen chloride)
CC(=O)C1(Cl)C=CCC1.CO	70 ± 1	+15 ± 1  (loss of methanol)
C=C=O.CO[C@@H]1CCC[C@@H]1Cl	90 ± 1	+29 ± 1  (loss of ketene)
C=C(OC)C(Cl)(CC)C(C)=O	92 ± 2	+13 ± 1